Calculated reactions (electronic energies, gas phase; relative to separate molecules; closed-shell steps only)

**C/N=C(\Cl)C1(C2C[SiH2]2)C=C1**
1. CN1[C@@H](Cl)C2(C=C2)[C@H]2C[Si@H]21; barrier 55.7 ± 0.7 kcal/mol
2. C/N=C(\Cl)C1(C(C)=[SiH2])C=C1; barrier 66.9 ± 0.7 kcal/mol
3. C=C/C(=C(\Cl)N=C)C1C[SiH2]1; barrier 69.0 ± 0.8 kcal/mol


**C=C(C(=O)S)C(Br)CCC**
1. C=C(C(O)=S)C(Br)CCC; barrier 31.0 ± 0.7 kcal/mol  ([1,3] hydrogen shift)
2. Br.C=C(/C=C/CC)C(=O)S; barrier 53.1 ± 2.1 kcal/mol  (loss of hydrogen bromide)
3. C/C(=C/Br)C(=O)S.C=CC; barrier 60.4 ± 0.7 kcal/mol  (loss of propene)
4. C=CC(Br)CCC.O=C=S; barrier 64.3 ± 0.7 kcal/mol
5. O=C(S)[C@@H]1CCCC[C@@H]1Br; barrier 84.2 ± 0.7 kcal/mol
6. C[C@@H]1C/C(=C(\O)S)[C@H](Br)C1; barrier 85.5 ± 0.8 kcal/mol
7. C[C@@H]1C[C@H](Br)[C@H](C(=O)S)C1; barrier 89.5 ± 0.7 kcal/mol


**CN1CC1=O.N#CN1CC1F**
1. CN1C=C1OC(=N)N1CC1F; barrier 59.6 ± 0.8 kcal/mol  (addition)